Calculated reactions (gas phase, no zero-point energy; relative to separate molecules; closed-shell steps only)

reaction, barrier (kJ/mol)
CSC1(C)NN1.OC1(F)NC1=S >> CSC1(C)N=[NH+]1.O[C@]1(F)N[C@@H]1[S-]  190 ± 9
C[Si](C)(C)CC(C#N)CC(=O)O >> CC(C#N)C[Si](C)(C)C.O=C=O  334 ± 4
C[Si](C)(C)CC(C#N)CC(=O)O >> C.C[Si](C)=CC(C#N)CC(=O)O  387 ± 4
C[Si](C)(C)CC(C#N)CC(=O)O >> C.C=[Si](C)CC(C#N)CC(=O)O  405 ± 4
C[Si](C)(C)CC(C#N)CC(=O)O >> C[Si](C)(C)C.N#C/C=C/C(=O)O  431 ± 4
CN1C(=O)C[C@H](N)O[C@@H]1CCl >> CN(C(=O)/C=C/N)C(O)CCl  230 ± 3
CN1C(=O)C[C@H](N)O[C@@H]1CCl >> CN(C(=O)CC=N)C(O)CCl  285 ± 3
CN1C(=O)C[C@H](N)O[C@@H]1CCl >> CN1C(O)=C[C@H](N)O[C@@H]1CCl  290 ± 3
CN1C(=O)C[C@H](N)O[C@@H]1CCl >> CN[C@@H](CCl)O[C@@H]1CC(=O)N1  296 ± 3
CN1C(=O)C[C@H](N)O[C@@H]1CCl >> C=C1OC(N)CC(=O)N1C.Cl  297 ± 3
CN1C(=O)C[C@H](N)O[C@@H]1CCl >> C[NH+]1C([O-])=CC(N)OC1CCl  324 ± 3
CC1=CC(C=O)C=CC1 >> CC1=CC=C[C@H]2[C@@H](O)[C@@H]12  160 ± 2
CC1=CC(C=O)C=CC1 >> C=C1CC=C[C@H]2[C@H](O)[C@@H]12  322 ± 2
CC1=CC(C=O)C=CC1 >> C=C1CC[C@H]2[C@@H](C=O)[C@@H]12  347 ± 2